Easiest reactions found, calculated (gas phase, no zero-point energy; reactants and products apart)

{"reactant": "CCc1cc(CN)no1", "reactions_kcal_mol": [{"product": "CCC(=O)C=C=NCN", "barrier": 51.3, "reaction_energy": -0.9, "error": 0.7}, {"product": "C/C=C1/C=C(CN)NO1", "barrier": 100.0, "reaction_energy": 28.0, "error": 0.7, "type": "[1,5] hydrogen shift"}, {"product": "CC=C=C/C(CN)=N\\O", "barrier": 100.3, "reaction_energy": 42.6, "error": 0.7}]}

{"reactant": "C#COCCO.CC(=N)C(=N)F", "reactions_kcal_mol": [{"product": "C=C(N/C=C/OCCO)C(=N)F", "barrier": 44.5, "reaction_energy": -38.0, "error": 0.8, "type": "addition"}, {"product": "C=C(/N=C(\\F)C(C)=N)OCCO", "barrier": 50.8, "reaction_energy": -45.7, "error": 0.9, "type": "addition"}]}

{"reactant": "C=C=C(S)CC.CCC1=C(Br)ON1", "reactions_kcal_mol": [{"product": "CCC1=NOC1(Br)C/C=C(/S)CC", "barrier": 22.6, "reaction_energy": -56.5, "error": 0.9, "type": "addition"}, {"product": "C=C=C(CC)S[C@]1(CC)NO[C@H]1Br", "barrier": 27.3, "reaction_energy": -29.2, "error": 1.0, "type": "addition"}]}

{"reactant": "B/C(C)=C(\\O)N(C=O)CC", "reactions_kcal_mol": [{"product": "BC(C)C(=O)N(C=O)CC", "barrier": 35.3, "reaction_energy": -6.8, "error": 0.7}, {"product": "CC[N+]1=CO[BH2-]C(C)C1=O", "barrier": 37.7, "reaction_energy": -28.1, "error": 0.7}, {"product": "BC(C)(C=O)/C(O)=N/CC", "barrier": 40.9, "reaction_energy": 14.7, "error": 0.7, "type": "[1,3] shift of a group"}, {"product": "BC(=C)/C(O)=N/CC.C=O", "barrier": 61.2, "reaction_energy": 42.7, "error": 0.7, "type": "loss of formaldehyde"}, {"product": "B/C(C)=C(O)/N=C/O.C=C", "barrier": 63.2, "reaction_energy": 30.9, "error": 0.7, "type": "loss of ethylene"}, {"product": "B/C(C)=C\\O.CCN=C=O", "barrier": 73.0, "reaction_energy": 15.7, "error": 0.8}, {"product": "B/C(C)=C(\\O)NC=O.C=C", "barrier": 81.7, "reaction_energy": 23.8, "error": 0.8, "type": "loss of ethylene"}]}

{"reactant": "CC1=NC(N)C(N(C)C)=C1", "reactions_kcal_mol": [{"product": "CC1=CC(N(C)C)C(N)=N1", "barrier": 37.0, "reaction_energy": -0.3, "error": 0.7, "type": "[1,5] hydrogen shift"}, {"product": "Cc1cc(N(C)C)c(N)[nH]1", "barrier": 45.6, "reaction_energy": -3.1, "error": 0.7, "type": "[1,5] hydrogen shift"}, {"product": "CC1=CC(N)(N(C)C)C=N1", "barrier": 51.3, "reaction_energy": 14.8, "error": 0.7, "type": "[1,5] shift of a group"}, {"product": "CC(=N)/C=C(\\C=N)N(C)C", "barrier": 69.7, "reaction_energy": 20.0, "error": 2.1}, {"product": "CC1=N[C@H]2N[C@@]2(N(C)C)C1", "barrier": 71.2, "reaction_energy": 21.5, "error": 0.7}, {"product": "Cc1cc(N(C)C)cn1N", "barrier": 79.1, "reaction_energy": 20.2, "error": 0.7, "type": "[1,5] shift of a group"}, {"product": "C=C1C=C(N(C)C)C=N1.N", "barrier": 81.5, "reaction_energy": 19.1, "error": 0.7, "type": "loss of ammonia"}]}

{"reactant": "CC[C@H]1[C@@H]2ON12", "reactions_kcal_mol": [{"product": "CC/C=N/C=O", "barrier": 10.5, "reaction_energy": -74.7, "error": 0.4}, {"product": "CC/C=C/N=O", "barrier": 37.6, "reaction_energy": -25.7, "error": 0.5}, {"product": "CCC1[C]ON1", "barrier": 55.0, "reaction_energy": 21.6, "error": 0.4}]}